Calculated start, saddle point and product (gas phase, no zero-point energy; machine-learned potential, ±0.8 kcal/mol)

COC1(CNN)C=NCCN1 → C=O.NNCC1=CNCCN1 (loss of formaldehyde)

Start (Å)
C -1.548 0.163 -1.861
O -0.672 0.900 -1.031
C 0.082 0.132 -0.082
C 0.946 1.175 0.621
N 0.136 2.253 1.156
N 0.992 3.204 1.795
C -0.871 -0.509 0.910
N -0.927 -1.730 1.256
C 0.000 -2.656 0.612
C 0.413 -2.205 -0.771
N 0.947 -0.856 -0.661
H -2.144 0.889 -2.407
H -2.212 -0.480 -1.277
H -0.998 -0.452 -2.575
H 1.478 0.699 1.441
H 1.694 1.522 -0.109
H -0.372 2.678 0.391
H 1.361 3.871 1.124
H 0.433 3.717 2.462
H -1.556 0.191 1.378
H -0.484 -3.631 0.569
H 0.877 -2.750 1.255
H -0.450 -2.286 -1.443
H 1.199 -2.852 -1.158
H 1.370 -0.511 -1.510

Saddle point (Å), 47.1 kcal/mol above the start
C -1.886 -0.216 -1.321
O -0.924 0.630 -1.096
C 0.633 -0.029 0.456
C 1.236 1.320 0.708
N 0.204 2.285 1.026
N 0.805 3.577 1.139
C -0.537 -0.440 1.093
N -1.190 -1.553 0.747
C -0.345 -2.569 0.105
C 0.704 -2.035 -0.862
N 1.376 -0.888 -0.273
H -2.913 0.157 -1.202
H -1.878 -1.066 -0.338
H -1.763 -0.900 -2.174
H 1.937 1.269 1.542
H 1.814 1.602 -0.186
H -0.479 2.250 0.276
H 0.833 4.039 0.236
H 0.220 4.130 1.748
H -1.058 0.289 1.694
H -0.994 -3.267 -0.421
H 0.145 -3.115 0.912
H 0.237 -1.733 -1.801
H 1.440 -2.810 -1.075
H 2.076 -0.453 -0.850

Product (Å), 10.8 kcal/mol from the start
C -1.250 0.956 -1.923
O -0.545 1.929 -2.051
C 0.417 -0.169 0.408
C 1.052 1.170 0.639
N 0.086 2.177 1.042
N 0.789 3.384 1.361
C -0.793 -0.515 0.883
N -1.273 -1.844 0.851
C -0.317 -2.820 0.353
C 0.538 -2.255 -0.775
N 1.238 -1.095 -0.256
H -2.168 0.978 -1.319
H -2.184 -1.927 0.427
H -1.015 0.003 -2.418
H 1.797 1.097 1.431
H 1.589 1.462 -0.279
H -0.529 2.347 0.254
H 0.957 3.931 0.522
H 0.191 3.928 1.967
H -1.375 0.203 1.439
H -0.854 -3.708 0.024
H 0.344 -3.107 1.171
H -0.118 -2.005 -1.618
H 1.267 -2.991 -1.117
H 1.846 -0.655 -0.930

Bond lengths, start to saddle to product (Å; atoms in order): C1–H13 1.09, 1.30, 3.83; O2–C3 1.44, 2.30, 3.37; N8–H13 3.10, 1.37, 1.01